Loss of hydrogen cyanide, calculated barrier and reaction energy (gas phase, no zero-point energy; products apart)

barrier, reaction energy in kcal/mol
- C=NC1C=C1 → C#N.C1=CC1: 47.5 ± 0.4, 6.1 ± 0.3
- C=NOC#CC(C)C → C#N.CC(C)C=C=O: 9.4 ± 0.6, -59.6 ± 0.6
- C=NC1(C)CSNCC1=O → C#N.CC1=C(O)CNSC1: 46.8 ± 0.8, 9.6 ± 0.7
- CP1C(=O)C1(P)C=N → C#N.CP1=C(O)C=1P: 42.9 ± 0.6, 19.5 ± 0.6